Calculated barriers (gas phase, no zero-point energy; from a machine-learned potential)

Reactions of OCC1CN1

| product | barrier (kcal/mol) | kind |
|---|---|---|
| C=[NH+][CH-]CO | 51.7 ± 0.4 | ring opening |
| [CH2-]/[NH+]=C\CO | 53.2 ± 0.4 | ring opening |
| NCC1CO1 | 61.0 ± 0.3 |  |
| C/N=C/CO | 69.3 ± 0.3 |  |
| C=NCCO | 70.0 ± 0.4 |  |
| NC/C=C/O | 71.5 ± 0.4 |  |
| CNC1CO1 | 80.8 ± 0.4 |  |
| OC1CNC1 | 83.0 ± 0.5 |  |
| C=C1CN1.O | 83.5 ± 0.3 | loss of water |
| C1CN1.C=O | 86.0 ± 0.3 | loss of formaldehyde |
| NC/C=C\O | 88.5 ± 0.4 |  |
| O=CC1CN1.[H][H] | 91.4 ± 0.4 | loss of hydrogen |
| OC1CCN1 | 92.2 ± 0.4 |  |

* * *

Reactions of C1CC1C1CN1

| product | barrier (kcal/mol) | kind |
|---|---|---|
| C=[NH+][CH-]C1CC1 | 47.8 ± 0.5 | ring opening |
| N=CCC1CC1 | 61.8 ± 2.0 |  |
| C/N=C/C1CC1 | 66.1 ± 0.4 |  |
| C=NCC1CC1 | 70.3 ± 0.4 |  |
| C=CCC1CN1 | 70.4 ± 2.1 |  |
| NCC=C1CC1 | 74.4 ± 0.4 |  |
| NC[C@H]1[C@@H]2C[C@H]12 | 80.5 ± 0.4 |  |
| CC[C@H]1[C@@H]2CN12 | 87.0 ± 0.5 |  |
| C1C[C@H]2C[C@H]2N1 | 93.5 ± 2.1 |  |
| C1C[C@H]2N[C@H]2C1 | 94.8 ± 2.1 |  |
| C1=NC1.C1CC1 | 106.4 ± 0.4 |  |